Calculated start, saddle point and product (gas phase, electronic energies; ±2 kJ/mol)

BC/C=C(/F)C=N → BC(F)(C=C)C=N ([1,3] shift of a group)

Start (Å)
B -0.481 0.331 1.702
C -1.041 -0.903 0.927
C 0.326 -0.986 0.299
C 0.767 -0.164 -0.666
F 2.043 -0.273 -1.066
C -0.002 0.830 -1.423
N 0.460 1.553 -2.364
H -0.680 1.423 1.277
H 0.215 0.173 2.654
H -1.831 -0.712 0.209
H -1.237 -1.803 1.499
H 1.052 -1.658 0.735
H -1.045 0.934 -1.144
H 1.449 1.350 -2.507

Saddle point (Å), 27 kJ/mol above the start
B 0.048 0.392 1.243
C -1.157 -1.137 0.768
C 0.119 -1.101 0.267
C 0.650 0.135 -0.280
F 2.008 0.093 -0.449
C -0.028 0.854 -1.383
N 0.544 1.468 -2.334
H -0.866 1.145 1.220
H 0.754 0.259 2.183
H -1.964 -0.564 0.344
H -1.416 -1.909 1.478
H 0.860 -1.784 0.657
H -1.116 0.849 -1.340
H 1.557 1.392 -2.237

Product (Å), +23 kJ/mol from the start
B 0.203 0.760 1.303
C -1.223 -1.319 0.590
C 0.070 -1.084 0.321
C 0.620 0.247 -0.120
F 1.984 0.122 -0.335
C -0.037 0.835 -1.327
N 0.551 1.286 -2.355
H -0.863 1.263 1.428
H 0.950 0.599 2.208
H -1.995 -0.596 0.375
H -1.530 -2.266 1.008
H 0.829 -1.813 0.572
H -1.124 0.876 -1.282
H 1.560 1.182 -2.248

Changing bonds at start, saddle and product (Å; atoms numbered as listed): B1-C2 1.56, 2.00, 2.62; B1-C4 2.72, 1.66, 1.57